Partners for N#CCC1=CC(=O)OC1=O: lowest calculated barriers found (electronic energies, gas phase; relative to separate molecules; products in contact; ±4 kJ/mol)

pyridine: N#C/C=C1\C=C([O-])OC1=O.c1cc[nH+]cc1, barrier 61 kJ/mol, ΔE 48 kJ/mol
dimethylamine: CN(C)C1(O)C=C(CC#N)C(=O)O1, barrier 107 kJ/mol, ΔE -33 kJ/mol
hydrogen sulfide: N#CCC1=CC(O)(S)OC1=O, barrier 164 kJ/mol, ΔE -9 kJ/mol
isoprene: CC1=CCN=C(CC2=CC(=O)OC2=O)C1, barrier 122 kJ/mol, ΔE -111 kJ/mol
methyl vinyl ether: CO[C@@H](C)[C@@H]1C(=O)OC(=O)/C1=C/C#N, barrier 110 kJ/mol, ΔE -97 kJ/mol
formic acid: N=C(CC1=CC(=O)OC1=O)OC=O, barrier 96 kJ/mol, ΔE -7 kJ/mol
formonitrile oxide: N#CC[C@@]12ON=C[C@@H]1C(=O)OC2=O, barrier 58 kJ/mol, ΔE -161 kJ/mol